[1,3] hydrogen shift, calculated barrier and reaction energy (gas phase, electronic energies; closed-shell steps only)

(barrier, reaction energy; kJ/mol)
C=CCC([O-])C=O | C=C[CH-]C(O)C=O | 133 ± 1 | 31 ± 1
C=CC([O-])CC(=C)C | C=CC(O)[CH-]C(=C)C | 139 ± 1 | 36 ± 1
CC(C)C(Cl)CCC(N)=O | CC(C)C(Cl)C/C=C(/N)O | 291 ± 3 | 96 ± 3
C=C(CN)CC([O-])F | C=C([CH-]C(O)F)CN | 181 ± 2 | 86 ± 2
CC#CCCC(Cl)S(C)(=O)=O | CC#CCCC(Cl)=S(C)(=O)O | 280 ± 3 | 203 ± 3
O=C1CCC(=S)S1 | OC1=CCC(=S)S1 | 321 ± 2 | 73 ± 2